Isomers, calculated energies in kcal/mol (gas phase, electronic energies; best shapes found; machine-learned potential, ±0.6 kcal/mol)

| isomer | energy |
|---|---|
| C=C/C(C)=C/NCN=C | 0 |
| C=C=C(C)C1NCN1C | 27 |
| C=C[C@@]1(C)[C@@H]2N(C)CN21 | 31 |

| isomer | energy |
|---|---|
| C[SiH](Cl)C(=O)CN | 0 |
| C[SiH](Cl)/C(O)=C\N | 4 |
| C/[Si](Cl)=C(\O)CN | 29 |
| C/[Si](Cl)=[O+]/[CH-]CN | 30 |

| isomer | energy |
|---|---|
| CCC1=C(C)C(=S)CCO1 | 0 |
| C=CC(=S)C(C)C(=O)CC | 11 |
| CC/C=C(\C)C(=S)CC=O | 13 |
| CCC1=[O+]CC=C([S-])C1C | 44 |

| isomer | energy |
|---|---|
| C/C(C#CNN)=N/O | 0 |
| C/C(C#CNN)=[NH+]/[O-] | 11 |
| CC(=C=CNN)N=O | 14 |
| C/C(C=C=[NH+]N)=N/[O-] | 27 |

| isomer | energy |
|---|---|
| C=C1CCCN1[SiH3] | 0 |
| C=CC/C(C)=N/[SiH3] | 14 |
| C[C@@]12C[C@@H]1CN2[SiH3] | 35 |
| CC1=[N+]([SiH3])[CH-]CC1 | 36 |
| C=C1C[CH-]C[NH+]1[SiH3] | 86 |

| isomer | energy |
|---|---|
| CCC1CN=C(C)N1C | 0 |
| CNC1CCC(C)=NC1 | 7 |
| C=C1CCC(NC)CN1 | 13 |
| C/N=C(/C)CC/C=N/C | 22 |
| C=NC(C)CC/C=N/C | 25 |
| CC/C(C)=N\C/C=N\C | 25 |
| C=N/C(C)=C\CCNC | 33 |

| isomer | energy |
|---|---|
| CC(N)(C(N)=O)C(=O)C(O)=S | 0 |
| C[C@@]1(N)C(=O)C(=S)O[C@]1(N)O | 12 |
| CC(N)(C(=[NH2+])O)C(=O)C([O-])=S | 20 |
| C=C(N)C(N)(O)OC(S)=C=O | 54 |

| isomer | energy |
|---|---|
| C[C@@H]1C[C@H](F)C(=O)C(=O)O1 | 0 |
| O=C1C[C@@H](O)C[C@H](F)C1=O | 6 |
| O=C1[C@@H](F)C[C@H]2C[C@]1(O)O2 | 15 |

| isomer | energy |
|---|---|
| CCOC=C=C(C=N)C=O | 0 |
| CCOCC#C/C=N\C=O | 5 |
| CCOC=C=C=C/N=C/O | 8 |
| CCOC=C=C1C=NC1O | 19 |

| isomer | energy |
|---|---|
| CC(C)(C=N)[Si](C)(N)S | 0 |
| CC1(C)CNN[Si]1(C)S | 23 |
| CC1(C)CN[Si]1(C)NS | 23 |
| C=NN[Si](C)(S)C(C)C | 27 |
| CC(C)CNN[Si](C)=S | 28 |
| C=[Si](S)NNCC(C)C | 69 |